Isomers by computed energy, eV (gas phase, electronic energies; best shapes found; machine-learned potential)

isomer,energy
CP(C)C(=O)Cc1cccs1,0.00
CP(C)C(C=O)c1cccs1,0.12 ± 0.03
CP(C)/C(O)=C\c1cccs1,0.41 ± 0.03
C=C=CC(=S)CC(=O)P(C)C,1.93 ± 0.03
CP(C)C(=O)C=C=C/C=C\S,1.98 ± 0.03
CP1C[C@H]2C=C[C@H](CC1=O)S2,2.38 ± 0.03

isomer,energy
C=C(S)C(=O)OCCC,0.00
CC(=S)C1(O)CCCO1,0.19 ± 0.03
C=C(S)C1(O)CCCO1,0.34 ± 0.03
C/C(S)=C(/O)CCC=O,0.39 ± 0.03
C=C(S)C(=O)CCCO,0.44 ± 0.03
C[C@]1(S)O[C@@]12CCCO2,0.81 ± 0.03

isomer,energy
CC(O)/C=C/P(C)C,0.00
CP(C)/C=C/CCO,0.08 ± 0.02
CP(C)CC1CCO1,0.49 ± 0.02

isomer,energy
CCCC(C=N)ON=O,0.00
CCC/C=C/N[N+](=O)[O-],0.59 ± 0.03
CCC/C=C/N=[N+](\[O-])O,0.81 ± 0.03
CCCC1=CNN(O)O1,0.96 ± 0.03
CCC/C=C/O[N+](=N)[O-],1.24 ± 0.03

isomer,energy
CN(C)C/C=C/S(C)=O,0.00
CSO/C=C/CN(C)C,0.16 ± 0.03
CN(C)[CH-]/C=C/[S+](C)O,0.86 ± 0.03
[CH2-][S+](O)/C=C/CN(C)C,1.30 ± 0.03
CN(C)C/C=[C-]/[S+](C)O,1.68 ± 0.03

isomer,energy
FC(F)C1CCc2sccc21,0.00
FC(F)/C=C\Cc1cccs1,0.78 ± 0.03
FC(F)/C=C\C=C1\CC=CS1,1.35 ± 0.03
C=C=CC(=S)C/C=C\C(F)F,2.64 ± 0.03
FC(F)[C@@H]1[C@H]2C=C[C@]3(C[C@H]13)S2,2.94 ± 0.03

isomer,energy
C=C([SiH3])O[SiH3],0.00
O=C([SiH3])C[SiH3],0.61 ± 0.02
O/C([SiH3])=C\[SiH3],0.78 ± 0.02
OC(=[SiH2])C[SiH3],1.79 ± 0.02
[OH+]=C([SiH3])C[SiH2-],2.13 ± 0.02

isomer,energy
CN1COC(N)C1=O,0.00
CN(CO)C(=O)C=N,0.42 ± 0.02
CN1CONCC1=O,1.56 ± 0.02
CN1C[NH+]([O-])CC1=O,2.26 ± 0.02
C/N=C/ONCC=O,2.56 ± 0.02
CN1CONC=C1O,2.78 ± 0.02
CN1CON2CC12O,3.33 ± 0.02
C[NH+]1CONC=C1[O-],3.48 ± 0.02

isomer,energy
C=CN(C)C(=S)/C(N=N)=N/O,0.00
C=CN(C)C(=S)/C(N=O)=N/N,0.20 ± 0.03
C[N+]1=C(/C(N=O)=N/N)SC[CH-]1,1.13 ± 0.09

isomer,energy
C=CC(=N)C(C)N,0.00
C[C@H]1N[C@H](C)C1=N,0.36 ± 0.02
C=C=C(N)C(C)N,0.77 ± 0.02
CC(N)C1=CCN1,0.87 ± 0.02